Addition, calculated (gas phase, no zero-point energy; relative to separate molecules; closed-shell steps only; ±0.8 kcal/mol)

(reaction energy; kcal/mol)
CC1(C)N=C1S.CP1CCC1=O>>CP1CCC1(O)N1C(=S)C1(C)C  -16
C#CC(Cl)=C=O.C=C(C)P(C)F>>C=C(C/C=C/C(Cl)=C=O)P(C)F  -39
CC1CCN=N1.S=C1N=CCN1>>CC1=NN(C2CNC(=S)N2)CC1  -35
C=C(C)OC#N.C=CCC(=S)S>>C=CCC(S)SCC(=C)OC#N  -10
Cc1ccnc(=O)o1.ClC1=CCN=C1>>C[C@H]1OC(=O)N=C[C@@H]1[C@@H]1N=CC=C1Cl  -11
C=CC(=O)F.CC(C=O)CBr>>C/C(=C\OCCC(=O)F)CBr  -9
CCPC(=O)Br.CNNC(C)=S>>CCP(C(=O)Br)C(C)(S)NNC  -2
CB(S)C=O.S=C1CC=C1S>>CB(S)C(O)SC1=CC=C1S  20
C=C1CC1=C.NC(=O)S>>CC1=C(CNC(=O)S)C1  -18
BrC1C=CP1.CNC=S>>CN(C=S)[C@H]1CP[C@@H]1Br  -24